Calculated reactions, lowest barriers found (electronic energies, gas phase; products apart; closed-shell steps only)

reaction, barrier, reaction energy (kJ/mol)
CO[C@@]12CC(=O)S[C@@H]1C2>>CO.O=C1C=C2CC2S1,289 ± 3,187 ± 3
CO[C@@]12CC(=O)S[C@@H]1C2>>CO[C@@]12C=C(O)S[C@@H]1C2,314 ± 3,73 ± 3
CO[C@@]12CC(=O)S[C@@H]1C2>>C=[O+][C-]1CC(=O)SC1C,328 ± 9,154 ± 3
CO[C@@]12CC(=O)S[C@@H]1C2>>CO.O=C1CC2=CC2S1,338 ± 3,215 ± 3
CO[C@@]12CC(=O)S[C@@H]1C2>>COC1=CC(=O)SC1C,342 ± 3,-88 ± 3
CO[C@@]12CC(=O)S[C@@H]1C2>>COC1(CC(O)=S)C=C1,350 ± 3,183 ± 3
CO[C@@]12CC(=O)S[C@@H]1C2>>COC1=CCSC(=O)C1,360 ± 3,-43 ± 3
CO[C@@]12CC(=O)S[C@@H]1C2>>C=C(O)SC1C=C1OC,374 ± 3,254 ± 3
C[C@@H]1[C@H](N)C[C@@H](N)N1C>>CN[C@H](C)[C@H](N)CC=N,214 ± 3,57 ± 3
C[C@@H]1[C@H](N)C[C@@H](N)N1C>>C[C@H]([C@@H](C)N)N(C)C=N,362 ± 3,13 ± 3
C[C@@H]1[C@H](N)C[C@@H](N)N1C>>C[C@H](C=N)N(C)[C@@H](C)N,425 ± 3,71 ± 3
CCN(CN)OCO>>C=O.CCN(O)CN,222 ± 2,84 ± 2
CCN(CN)OCO>>CC/N=C/N.OCO,246 ± 2,-108 ± 2
CCN(CN)OCO>>C/C=N/CN.OCO,248 ± 2,-68 ± 2
CCN(CN)OCO>>CCNCN.O=CO,255 ± 9,-143 ± 2
CCN(CN)OCO>>C=O.CCNC=N.O,270 ± 2,-51 ± 2
CCN(CN)OCO>>CCN(N)COCO,314 ± 2,-20 ± 2
C=C(C)NC(=C)N(C)C>>C=C(C)[N-]C(=C)[NH+](C)C,173 ± 3,133 ± 3
C=C(C)NC(=C)N(C)C>>C=C(N=C(C)C)N(C)C,255 ± 3,-17 ± 3
C=C(C)NC(=C)N(C)C>>CC1=CCC(N(C)C)N1,488 ± 3,-50 ± 3